Loss of methanol, calculated (gas phase, no zero-point energy; products apart; closed-shell steps only)

(reaction energy, barrier; kcal/mol)
CC/C=C/C(C)(O)OC | CC/C=C/C(C)=O.CO | 8 ± 1 | 44 ± 1
C=C=C(SC=O)C(O)OC | C=C=C(C=O)SC=O.CO | 14 ± 1 | 45 ± 1
CNC(C=O)NOC | CNC(=N)C=O.CO | -35 ± 1 | 55 ± 1
CONCOC(C)C | CC(C)OC=N.CO | -32 ± 1 | 59 ± 2
C=C[C@](C)(OC)[C@@H](C)OC | C=CC(C)(C=C)OC.CO | 19 ± 1 | 70 ± 1
COC(CO)CNCCN | CO.NCCNC/C=C\O | 17 ± 1 | 93 ± 2